Computed reactions and barriers (gas phase, no zero-point energy; relative to separate molecules; from a machine-learned potential)

CC[c:1]1osos[n:2]1.OC1/C(=[CH:3]/O)[NH:4]1>>CC[C@H:1]1OSOS[N:2]1[C@@H:3](O)C1=[N:4][C@@H]1O
broken N4-H5; formed C1-H5, N2-C3
barrier 181 ± 9 kJ/mol   reaction energy -68 ± 4 kJ/mol